Loss of isocyanic acid, calculated (gas phase, electronic energies; products apart; closed-shell steps only; machine-learned potential, ±2 kJ/mol)

(barrier, reaction energy; kJ/mol)
NC(=O)C(N)C(=O)O>>N=C=O.NC=C(O)O  202  +162
CC(=O)ONC(C(N)=O)C(=O)O>>CC(=O)ONC=C(O)O.N=C=O  227  +148
NC(=O)NC(CF)C(=O)O>>N=C=O.NC(CF)C(=O)O  227  +105
CC(Cl)([SiH2]O)C(=N)O>>CC(Cl)[SiH2]O.N=C=O  351  +25
N=CCCC(=N)O>>CCC=N.N=C=O  382  +29